Computed reactant, transition state and product (gas phase, no zero-point energy; from a machine-learned potential, ±3 kJ/mol)

C[C@@]12OC(=O)[C@]1(F)N2N → CC(=O)N(N)C(F)=C=O

Reactant (Å):
C 1.504 0.169 -1.187
C 0.396 0.149 -0.209
O 0.732 0.052 1.209
C -0.359 0.863 1.545
O -0.633 1.310 2.600
C -0.849 0.899 0.108
F -1.534 1.896 -0.433
N -0.917 -0.428 -0.418
N -1.409 -1.476 0.413
H 2.218 0.948 -0.931
H 2.016 -0.792 -1.184
H 1.101 0.352 -2.180
H -0.695 -1.719 1.095
H -1.535 -2.273 -0.197

Transition state (Å), 90 kJ/mol above it:
C 1.561 0.164 -1.107
C 0.541 -0.112 -0.066
O 0.809 -0.269 1.185
C -0.447 1.058 1.454
O -0.261 1.766 2.352
C -0.972 0.867 0.152
F -1.948 1.677 -0.264
N -0.816 -0.404 -0.411
N -1.486 -1.470 0.272
H 2.281 0.888 -0.736
H 2.089 -0.765 -1.326
H 1.086 0.519 -2.017
H -0.935 -1.706 1.096
H -1.469 -2.263 -0.356

Product (Å), at -63 kJ/mol:
C 1.558 0.242 -0.904
C 0.747 -0.794 -0.174
O 1.117 -1.929 0.018
C -0.933 1.871 0.848
O -0.785 2.754 1.590
C -1.037 0.851 0.016
F -1.781 0.997 -1.111
N -0.495 -0.376 0.310
N -1.338 -1.329 0.930
H 1.856 1.038 -0.224
H 2.439 -0.245 -1.304
H 0.981 0.692 -1.709
H -0.801 -1.749 1.681
H -1.495 -2.077 0.261

Bond lengths, start to saddle to product (Å; atoms in order): C2–C6 1.49, 1.82, 2.43; O3–C4 1.40, 1.85, 4.40


CS(=O)(=O)C/C(O)=C/[SiH3] → CS(=O)(=O)CC(=O)C[SiH3] ([1,3] hydrogen shift)

Reactant (Å):
C 1.706 0.437 -0.207
C 0.550 -0.115 -0.606
O -0.361 0.464 -1.438
C 0.074 -1.461 -0.170
Si 2.323 2.112 -0.675
S -1.027 -1.433 1.244
C -2.455 -0.560 0.691
O -1.400 -2.796 1.483
O -0.402 -0.664 2.278
H 2.293 -0.168 0.472
H -0.035 1.330 -1.708
H 0.898 -2.077 0.181
H -0.452 -1.979 -0.971
H 1.365 2.721 -1.632
H 2.423 2.998 0.499
H 3.640 2.033 -1.332
H -2.180 0.456 0.431
H -3.141 -0.575 1.536
H -2.886 -1.083 -0.157

Transition state (Å), 227 kJ/mol above it:
C 1.217 1.092 0.113
C 0.275 0.220 -0.458
O -0.594 0.880 -1.144
C 0.106 -1.253 -0.307
Si 2.430 1.964 -0.990
S -0.913 -1.659 1.115
C -2.480 -0.942 0.742
O -1.050 -3.082 1.122
O -0.358 -0.975 2.244
H 1.628 0.835 1.088
H 0.084 1.798 -0.543
H 1.043 -1.765 -0.098
H -0.378 -1.676 -1.185
H 1.776 2.307 -2.266
H 2.877 3.189 -0.303
H 3.626 1.142 -1.274
H -2.369 0.132 0.622
H -3.108 -1.171 1.600
H -2.878 -1.402 -0.157

Product (Å), at -39 kJ/mol:
C 0.880 1.462 0.076
C -0.097 0.564 -0.605
O -1.015 0.966 -1.285
C 0.095 -0.935 -0.420
Si 2.469 1.660 -0.921
S -0.749 -1.523 1.039
C -2.453 -1.250 0.683
O -0.522 -2.934 1.119
O -0.370 -0.669 2.127
H 1.138 1.050 1.053
H 0.426 2.445 0.202
H 1.135 -1.211 -0.245
H -0.305 -1.477 -1.274
H 2.181 2.343 -2.193
H 3.433 2.442 -0.129
H 3.035 0.326 -1.206
H -2.629 -0.189 0.534
H -2.987 -1.612 1.559
H -2.729 -1.824 -0.195

Bond lengths, start to saddle to product (Å; atoms in order): O3–H11 0.96, 1.29, 2.55; C1–H11 2.47, 1.49, 1.09